Isomers by computed energy, kcal/mol (gas phase, no zero-point energy; best shapes found; machine-learned potential)

| isomer | energy |
|---|---|
| COCC(O)C(C)=O | 0.0 |
| COC(CO)C(C)=O | 2.4 ± 0.3 |
| COCC(O)CC=O | 5.5 ± 0.3 |
| C=C(O)C(O)COC | 11.5 ± 0.3 |
| COC/C(O)=C(/C)O | 12.4 ± 0.3 |
| COC[C@@H]1O[C@@]1(C)O | 20.8 ± 0.3 |

| isomer | energy |
|---|---|
| O=NOC(O)C(=O)CC(F)F | 0.0 |
| O=C(CC(F)F)C(O)[N+](=O)[O-] | 3.2 ± 0.8 |
| O=C(CC(F)F)/C(O)=[N+](/[O-])O | 7.2 ± 0.8 |
| O=C(CC(F)F)O/[N+]([O-])=C\O | 14.1 ± 0.8 |

| isomer | energy |
|---|---|
| CC(=O)NCC(=O)C(O)S(C)(=O)=O | 0.0 |
| CC(=O)NC/C(O)=C(\O)S(C)(=O)=O | 1.9 ± 0.9 |
| C=S(=O)(O)C(O)C(=O)CNC(C)=O | 47.4 ± 0.9 |

| isomer | energy |
|---|---|
| N[C@@H]1C[C@@]2(CCl)O[C@@H]1CN2O | 0.0 |
| NCCC1(CCl)OCC=[N+]1[O-] | 8.9 ± 0.8 |
| NCCC1(CCl)OC=CN1O | 9.9 ± 0.8 |
| NCC/C(CCl)=[N+](/[O-])CC=O | 13.8 ± 0.8 |
| NCCC1(CCl)OC=C[NH+]1[O-] | 34.1 ± 0.8 |

| isomer | energy |
|---|---|
| C[BH2-]C1OCN(C)C1=[NH2+] | 0.0 |
| B[C@@H]1OCN(C)[C@@]1(C)N | 5.0 ± 0.6 |
| BC(OCNC)C(C)=N | 12.4 ± 0.6 |
| C=NCO[C@H]1[BH2-][C@]1(C)[NH3+] | 42.6 ± 0.6 |

| isomer | energy |
|---|---|
| O=C=C(O)/C=C/CCO | 0.0 |
| O/C=C(\O)C=C=CCO | 6.7 ± 0.4 |
| O=CC1(O)C=C1CCO | 13.3 ± 0.4 |

| isomer | energy |
|---|---|
| NC[C@@]1(O)OC(=O)C[C@H]1O | 0.0 |
| NCC(=O)C(O)CC(=O)O | 3.4 ± 0.7 |
| N/C=C(/O)C(O)CC(=O)O | 14.1 ± 0.7 |
| NC[C@@]1(O)OC(O)=C[C@@H]1O | 22.2 ± 0.7 |
| NCC(=O)C(O)C=C(O)O | 24.3 ± 0.7 |
| NCC1=C(O)CC(O)(O)O1 | 25.1 ± 0.7 |

| isomer | energy |
|---|---|
| CSCC(=O)C(O)CN | 0.0 |
| CSC/C(O)=C(\O)CN | 7.0 ± 0.6 |
| CSC[C@@]1(O)NC[C@H]1O | 15.6 ± 0.6 |

| isomer | energy |
|---|---|
| CPC1CCN(C)C1 | 0.0 |
| CNCC/C=C/PC | 12.6 ± 0.6 |
| CCN(C)C/C=P/C | 16.8 ± 0.6 |
| CPC1[CH-]C[NH+](C)C1 | 67.0 ± 0.6 |

| isomer | energy |
|---|---|
| C/N=C1\C(S)NCC1(O)O | 0.0 |
| C/N=C1\C([S-])[NH2+]CC1(O)O | 14.0 ± 0.7 |
| CN[C@@]12[C@H](S)N1CC2(O)O | 33.4 ± 0.7 |